Lowest calculated barriers found (gas phase, electronic energies; reactants and products apart)

# C=CC(=O)CN.CO
* CC(CO)C(=O)CN, barrier 52.0 ± 2.1 kcal/mol   ΔE -28.4 ± 0.6 kcal/mol  (addition)
* COC(C)C(=O)CN, barrier 53.5 ± 0.6 kcal/mol   ΔE -16.6 ± 0.6 kcal/mol  (addition)
* NC/C(O)=C/CCO, barrier 56.1 ± 0.6 kcal/mol   ΔE -18.8 ± 0.6 kcal/mol  (addition)

* * *

# C=CC(=O)CS.CO
* COC/C=C(\O)CS, barrier 21.7 ± 0.6 kcal/mol   ΔE -9.0 ± 0.6 kcal/mol  (addition)
* COCCC(=O)CS, barrier 38.7 ± 0.6 kcal/mol   ΔE -17.2 ± 0.6 kcal/mol  (addition)
* OCC/C=C(\O)CS, barrier 53.7 ± 0.6 kcal/mol   ΔE -18.0 ± 0.6 kcal/mol  (addition)
* COC(C)C(=O)CS, barrier 54.1 ± 0.6 kcal/mol   ΔE -16.8 ± 0.6 kcal/mol  (addition)

* * *

# CC(=O)/C=C/S(C)=O.CO
* CO/C=C/C(C)=O.CSO, barrier 30.6 ± 0.7 kcal/mol   ΔE -4.5 ± 0.7 kcal/mol
* C/C(O)=C/C(CO)S(C)=O, barrier 51.8 ± 0.7 kcal/mol   ΔE -23.6 ± 0.7 kcal/mol  (addition)